[R]CN=C=O with vinyl alcohol (addition): calculated barriers for 8 substituents R (electronic energies, gas phase; relative to separate molecules; lowest routes found; ±0.6 kcal/mol)

R = cyano: C=CO.N#CCN=C=O → CC(O)C(=O)/N=C\C#N

barrier, kcal/mol
C=CO.N#CCN=C=O → CC(O)C(=O)/N=C\C#N: 37
C=CO.COC(=O)CN=C=O → COC(=O)/C=N\C(=O)C(C)O: 39
C=CO.O=C=NCCCl → CC(O)C(=O)/N=C\CCl: 39
C=CO.CN=C=O → C=NC(=O)C(C)O: 40
C=CO.O=C=NCCl → CC(O)C(=O)/N=C\Cl: 42
C=CO.CC#CCN=C=O → CC#C/C=N\C(=O)C(C)O: 42
C=CO.O=C=NCS → CC(O)C(=O)/N=C\S: 43
C=CO.CS(=O)CN=C=O → CC(O)C(=O)/N=C\S(C)=O: 45